Computed reactions, easiest found (electronic energies, gas phase; from a machine-learned potential, ±0.8 kcal/mol)

product, barrier, reaction energy (kcal/mol)

CNC1=CC(C)(CCl)C(S)=N1
CNC1=CC(C)(CCl)C(=S)N1	32	-9
CNC1=NC(S)(CCl)C(C)=C1	42	-6
CNC1=NC(C)(S)C(CCl)=C1	42	-4
CNC1=NC(S)=C(CCl)C1C	57	-5
C[N-]C1=CC(C)(CCl)C(S)=[NH+]1	61	+40
CNC1=N[C@H](S)[C@@]2(C)[C@H](Cl)[C@@H]12	78	+9
CNC1=N[C@H](S)[C@@]2(CCl)C[C@@H]12	80	+7